Easiest reactions found, calculated (electronic energies, gas phase; reactants and products apart; closed-shell steps only; machine-learned potential, ±0.6 kcal/mol)

O=C=NCc1ccc(Cl)cc1
1. O=C1N=C[C@H]2C=CC(Cl)=C[C@@H]12; barrier 83 kcal/mol, energy change 26 kcal/mol
2. N=Cc1ccc(Cl)cc1.[C-]#[O+]; barrier 89 kcal/mol, energy change 15 kcal/mol  (loss of carbon monoxide)
3. O=C=NC=C1C=CC(Cl)C=C1; barrier 95 kcal/mol, energy change 22 kcal/mol  ([1,5] hydrogen shift)
CO[C@H](O)O[C@@H](N)OO
1. CO.NC(OO)OC=O; barrier 45 kcal/mol, energy change 7 kcal/mol  (loss of methanol)
2. COC(O)OC=N.OO; barrier 57 kcal/mol, energy change 17 kcal/mol
C=C=C(NP)OCC
1. C=C/C(=[NH+]\[PH-])OCC; barrier 20 kcal/mol, energy change -2 kcal/mol  ([1,4] hydrogen shift)
2. C=C.C=CC(=O)NP; barrier 41 kcal/mol, energy change -21 kcal/mol  (loss of ethylene)
3. C=C/C(=N/P)OCC; barrier 46 kcal/mol, energy change -21 kcal/mol  ([1,3] hydrogen shift)
4. CC#CNP.CC=O; barrier 51 kcal/mol, energy change 10 kcal/mol  (loss of acetaldehyde)
CCO.CN=C=O
1. CCOC(=O)NC; barrier 29 kcal/mol, energy change -26 kcal/mol  (addition)
2. CCOC.N=C=O; barrier 72 kcal/mol, energy change 2 kcal/mol
3. C/N=C(/O)CCO; barrier 80 kcal/mol, energy change -5 kcal/mol  (addition)
CN[C@H]1C[C@H](O)N(N)C1
1. CNC(C)CN(N)C=O; barrier 88 kcal/mol, energy change -9 kcal/mol
2. CNC(C[CH-][OH2+])CN=N; barrier 96 kcal/mol, energy change 88 kcal/mol
C=[N+](C)[O-].O=C=NCCCl
1. CN(CCl)OCCN=C=O; barrier 36 kcal/mol, energy change -12 kcal/mol